Loss of acetic acid: 10 computed examples (gas phase, no zero-point energy; products apart; closed-shell steps only; machine-learned potential)

barrier, reaction energy in kcal/mol
CC(=O)OC(O)CC(=O)Cc1ccncc1 | CC(=O)O.O=CCC(=O)Cc1ccncc1 | 20.9 ± 1.1 | 15.0 ± 1.1
CC(=O)CC(O)OC(C)=O | CC(=O)CC=O.CC(=O)O | 22.2 ± 0.4 | 14.8 ± 0.4
CC(=O)OC1C=C=NN1 | C1=CC=NN=1.CC(=O)O | 22.4 ± 2.1 | 9.4 ± 2.1
CC(=O)OC(O)CC(=O)CCC#N | CC(=O)O.N#CCCC(=O)CC=O | 23.6 ± 0.9 | 16.4 ± 0.9
CC(=O)OC(O)CC(=O)CCC#N | CC(=O)O.N#CCCC(=O)/C=C/O | 43.9 ± 0.9 | 19.5 ± 0.9
C=CC(C(C)=O)N(C)O | C=C/C=N/C.CC(=O)O | 50.8 ± 0.6 | -37.0 ± 0.6
CO[C@@H]1O[C@](C)(O)S[C@@H]1C | CC(=O)O.CO[C@@H]1S[C@@H]1C | 52.7 ± 0.7 | 12.4 ± 0.7
C/N=C(/C)C(C)(O)O | C/C=N/C.CC(=O)O | 82.2 ± 0.6 | -6.0 ± 0.6
O=C(O)CC(O)CC(=O)CCl | CC(=O)O.O=CCC(=O)CCl | 95.4 ± 0.8 | 17.0 ± 0.8
N#CCCC(=O)CC(O)CC(=O)O | CC(=O)O.N#CCCC(=O)CC=O | 95.8 ± 0.9 | 18.7 ± 0.9